Computed reactions, easiest found (gas phase, electronic energies; relative to separate molecules; machine-learned potential)

C=CO[SiH2]C.CC(C)=C=S
→ C[SiH2]/[O+]=C\CC([S-])=C(C)C: barrier 25.4 ± 0.7 kcal/mol; ΔE = +24.4 ± 2.1 kcal/mol
→ C=C(C)C(=S)C(C)O[SiH2]C: barrier 38.4 ± 0.7 kcal/mol; ΔE = -28.0 ± 0.7 kcal/mol
→ C[Si@@H]1O[C@H]1CC(C)(C)C=S: barrier 51.5 ± 0.8 kcal/mol; ΔE = -10.6 ± 0.7 kcal/mol